[3,3] sigmatropic shift, calculated (electronic energies, gas phase; closed-shell steps only; machine-learned potential, ±0.6 kcal/mol)

(reaction energy; kcal/mol)
C=C1N[Si]1(C)/N=C\C | CC1CC(=N)[Si](C)=N1 | +6.8
C=C(O)C(=O)N=C=C(C)C | CC(C)(C#N)CC(O)=C=O | -4.8
CC(=S)C(C)(N)CN=N | C=NNS/C(C)=C(/C)N | +5.5
C=CC1COC(C)=CC1=O | CC1(C=C=O)CC=CCO1 | +12.0
C=C=C(C)N(C)C=O | CC#CCO/C=N/C | +18.6
O=N[C@H]1/C(=C\NO)[C@H]1S | ONC1ON=C/C1=C/S | -52.8
C=C=C(Cl)C(C)(C)C(=C)C | CC(C)=C(C)CCC#CCl | +5.9
C[C@H]1SC=C[SiH2][C@@H](C)C1=O | C/C=C1\O[C@H](C=S)[SiH2][C@H]1C | +26.4
C[C@H](C=O)[C@@H](N)C#CN | C/C=C\OC(N)=C=CN | +7.8
CCC#CSCC=N | C=CNC(=C=S)CC | -4.2